Calculated reactions (gas phase, no zero-point energy; relative to separate molecules; closed-shell steps only)

Reactant: C#C[C@@H]1C[C@H]1C.CN1CN1CS
Product: C=C(SCN1CN1C)[C@@H]1C[C@H]1C
Barrier: 2.71 ± 0.09 eV

Reactant: CC1=CC(=O)S1.O=CCN1NS1
Product: C[C@@]12C=C(O[C@@H](CN3NS3)O1)S2
Barrier: 2.55 ± 0.04 eV

Reactant: CS/C(Br)=C(\N)F
Product: C[SH+]/C(Br)=C(\[NH-])F
Barrier: 1.78 ± 0.02 eV

Reactant: CS/C(Br)=C(\N)F
Product: C.N=C(F)C(=S)Br
Barrier: 2.70 ± 0.02 eV

Reactant: CS/C(Br)=C(\N)F
Product: CSC(Br)=C=N.F
Barrier: 2.72 ± 0.02 eV

Reactant: C[C@@H](N)[C@](C)(S)CC=O
Product: C[C@H]1N[C@@H](O)C[C@@]1(C)S
Barrier: 1.48 ± 0.03 eV

Reactant: C[C@@H](N)[C@](C)(S)CC=O
Product: C=CO.CC(=S)C(C)N
Barrier: 1.69 ± 0.03 eV

Reactant: C[C@@H](N)[C@](C)(S)CC=O
Product: C=C(S)C(C)N.C=CO
Barrier: 2.73 ± 0.03 eV

Reactant: C[C@@H](N)[C@](C)(S)CC=O
Product: C=C(CC=O)C(C)N.S
Barrier: 2.89 ± 0.03 eV

Reactant: C[C@@H](N)[C@](C)(S)CC=O
Product: CC(=S)CC=O.CCN
Barrier: 3.00 ± 0.03 eV

Reactant: C[C@@H](N)[C@](C)(S)CC=O
Product: C[C@@H](N)[C@](C)(S)/C=C/O
Barrier: 3.04 ± 0.03 eV

Reactant: C[C@@H](N)[C@](C)(S)CC=O
Product: C/C(N)=C(/C)CC=O.S
Barrier: 3.06 ± 0.03 eV

Reactant: C[C@@H](N)[C@](C)(S)CC=O
Product: CC(NC=O)C(C)(C)S
Barrier: 3.38 ± 0.03 eV

Reactant: C[C@@H](N)[C@](C)(S)CC=O
Product: CC(=S)C(C)N.CC=O
Barrier: 3.54 ± 0.03 eV